Addition, calculated barrier and reaction energy (electronic energies, gas phase; relative to separate molecules; closed-shell steps only; ±4 kJ/mol)

(barrier, reaction energy; kJ/mol)
BrC1=NNCC1.NC1C=NNC1 → N[C@H]1CNN[C@@H]1[C@]1(Br)CCN=N1: 134, -43
CC(Cl)=C(O)O.CCPB1CC1 → CCP(B1CC1)C(O)(O)C(C)Cl: 167, -86
CSC1=N[SiH2]1.Clc1cc(Cl)sn1 → CSC1=N[Si@H]1N1S[C@@H](Cl)C=C1Cl: 175, -77
CSC1=N[SiH2]1.Clc1cc(Cl)sn1 → CSC1=N[Si@H]1[C@@]1(Cl)C=C(Cl)NS1: 187, -19
C=CO/C=N/C.O=C1C2C(=O)N12 → C=CO[C@H](N=C)O[C@@H]1[C@@H]2C(=O)N21: 204, 5
C/C=C1/NCS1.NC(N)SS → C[C@H](SSC(N)N)[C@H]1NCS1: 226, -82
NCC(O)(F)F.O/C(=C\F)N1NO1 → NCC(F)(F)O[C@H](F)[C@@H](O)N1NO1: 251, -78